Easiest reactions found, calculated (gas phase, no zero-point energy; reactants and products apart; closed-shell steps only; from a machine-learned potential, ±0.7 kcal/mol)

product, barrier, reaction energy (kcal/mol)

# C=CC/N=N/N.FC1(S)CS1
C[C@H](C/N=N/N)S[C@@]1(F)CS1	43.3	-27.6
N/N=N/CCCSC1(F)CS1	49.6	-27.5

# CC(=N)C(C)=O.OC(S)=C=S
CC(=N)C(C)(O)C(=S)C(O)=S	8.8	-38.6
CC(=O)C(C)(N)C(=S)C(O)=S	30.2	-41.1
CC(=N)C(C)(O)OC(S)=C=S	32.1	-12.0

# CC#CC(=O)OC#CCl
CC(=C=C=O)OC#CCl	50.1	+9.4
C=C=C=C(O)OC#CCl	66.2	+31.6

# C/C=C/CC#CN(C)C
C/C=C/C=C\[C]N(C)C	58.7	+7.2

# C#C/C(COCC)=N\N
C=C=C(COCC)N=N	40.9	+8.1
NNC1=C=CCCOC1	101.2	+7.8

# NC/N=C(\C#CO)SCCl
[NH3+]C/N=C(\C#C[O-])SCCl	6.8	-3.2
N/C=N/C(=C=CO)SCCl	32.8	-17.6
N/C=N/C(=C/[C]O)SCCl	39.8	+4.8

# CC#CCN.OC(S)=C=S
CC#CC=N.O/C(S)=C\S	12.0	-17.1
C/C=C(\CN)C(=S)C(O)=S	21.2	-61.7

# CC1C=C(F)OCN1
C/C=C/C(=O)F.C=N	23.2	+9.0
C=NC(C)CC(=O)F	37.7	-11.9
C=C/C=C(/F)OCN	79.9	+16.9
FC1=CCCNCO1	115.0	+6.3

# CC(Cl)/C=C1\OCCC1=O
C=C/C=C1\OCCC1=O.Cl	49.1	+15.7
C=CC(=O)/C(O)=C/C(C)Cl	80.3	+6.3

# CC1=CCN2CC12S
CC1=CCNCC1=S	31.9	-19.1
CC1=C(S)CN=CC1	40.6	-20.6
[CH2-][N+]1=C(S)C(C)=CC1	44.4	+10.4
CC1=C(S)C=NCC1	55.9	-20.7

# C=C=N[C@]1(CCC)O[C@@H]1O
C=C=N.CCCC(=O)C=O	30.6	-1.1
C=C/N=C(/CCC)OC=O	36.5	-33.0
CC#N.CCCC(=O)C=O	36.9	-29.0
C=C=NC(O)(C=O)CCC	40.1	-15.4
C=C=NC(CCC)C(=O)O	40.9	-32.2
C=C=N/C(=C\CC)C(O)O	47.8	-9.1

# C#CC1=CC(=O)OC1=O.[CH2-][S+](C)C
C#CC1=CC([O-])(C[S+](C)C)OC1=O	-3.8	-19.1